Isomers, calculated energies in eV (electronic energies, gas phase; best shapes found; ±0.02 eV)

isomer,energy
Cc1[nH]c(=O)[nH]c1C,0.00
C=C1NC(=O)NC1C,0.32
Cc1nc(O)[nH]c1C,0.41
C/C(N)=C(\C)N=C=O,0.91
CC(=N)C(C)N=C=O,0.95
CC(=N)/C(C)=N\C=O,1.65

isomer,energy
C[C@@H]1CN[C@@H](O)[C@@H]1N,0.00
C[C@H](CN)[C@@H](N)C=O,0.20
CC(CN)/C(N)=C\O,0.61